Calculated reaction path (gas phase, no zero-point energy; ±0.7 kcal/mol)

CNC(C)ONC#CCBr → CNC(C)=O.N=C=CCBr

21
reactant, positions in Å
C 1.85 0.22 -2.43
N 1.00 1.02 -1.55
C 0.95 0.62 -0.19
C 2.29 0.64 0.50
O 0.48 -0.74 0.01
N -0.87 -0.83 -0.46
C -1.75 -0.80 0.58
C -2.55 -0.69 1.48
C -3.50 -0.60 2.55
Br -3.29 -2.05 3.86
H 1.66 -0.86 -2.35
H 2.90 0.40 -2.19
H 1.69 0.53 -3.45
H 0.06 1.07 -1.92
H 0.24 1.27 0.32
H 2.96 -0.11 0.08
H 2.74 1.62 0.39
H 2.16 0.42 1.56
H -0.93 -1.68 -0.99
H -3.39 0.31 3.12
H -4.52 -0.69 2.19

21
transition state, 26.4 kcal/mol above the reactant
C 1.48 0.96 -2.07
N 0.45 0.89 -1.04
C 0.62 -0.24 -0.14
C 1.82 -0.10 0.79
O 0.56 -1.45 -0.69
N -1.24 -2.07 -0.77
C -1.82 -1.44 0.18
C -1.88 -0.46 0.96
C -2.40 0.49 1.91
Br -1.84 0.09 3.75
H 1.62 0.02 -2.61
H 2.43 1.25 -1.61
H 1.22 1.74 -2.78
H -0.45 0.77 -1.49
H -0.29 -0.15 0.59
H 2.75 -0.21 0.23
H 1.80 0.87 1.27
H 1.78 -0.88 1.55
H -0.92 -3.00 -0.54
H -2.04 1.49 1.71
H -3.48 0.48 1.93

21
product, -63.3 kcal/mol relative to the reactant
C 2.21 1.61 -2.04
N 1.25 0.72 -1.43
C 1.50 -0.15 -0.42
C 2.88 -0.10 0.18
O 0.64 -0.93 -0.02
N -3.03 -2.43 -0.43
C -2.65 -1.61 0.39
C -2.29 -0.61 1.17
C -3.24 0.01 2.12
Br -2.82 -0.44 3.99
H 3.01 1.06 -2.54
H 2.66 2.27 -1.30
H 1.70 2.22 -2.77
H 0.34 0.62 -1.84
H -1.25 -0.30 1.13
H 3.64 -0.31 -0.57
H 3.09 0.89 0.59
H 2.93 -0.83 0.98
H -2.93 -3.40 -0.14
H -3.19 1.09 2.10
H -4.26 -0.32 1.97

Changing bonds at start, saddle and product (Å; atoms numbered as listed): C3–H15 1.09, 1.18, 3.16; O5–N6 1.43, 1.91, 3.99; C8–H15 3.60, 1.66, 1.08


CNC(=O)C(N)S(C)=O → CNC(=O)C=N.CSO

19
reactant, positions in Å
N -1.72 -0.86 0.48
C -0.30 -0.69 0.34
C 0.11 0.73 0.02
O 1.22 0.99 -0.43
N -0.84 1.66 0.25
C -0.59 3.07 0.03
S 0.35 -1.85 -0.96
C 2.03 -1.99 -0.34
O -0.34 -3.13 -0.63
H -2.18 -0.73 -0.41
H -1.91 -1.82 0.75
H 0.19 -0.99 1.27
H -1.68 1.34 0.69
H -1.53 3.57 -0.19
H 0.08 3.17 -0.82
H -0.13 3.53 0.90
H 1.98 -2.38 0.68
H 2.54 -2.69 -0.99
H 2.48 -1.00 -0.37

19
transition state, 25.4 kcal/mol above the reactant
N -1.32 -1.03 0.86
C -0.15 -0.42 0.67
C 0.06 0.97 0.12
O 1.17 1.35 -0.20
N -1.05 1.74 0.02
C -0.95 3.11 -0.42
S 0.66 -1.71 -1.01
C 2.04 -2.36 -0.07
O -0.52 -2.69 -0.71
H -2.04 -0.59 0.30
H -1.07 -2.15 0.15
H 0.66 -0.70 1.35
H -1.87 1.45 0.53
H -1.94 3.48 -0.66
H -0.33 3.15 -1.31
H -0.49 3.74 0.34
H 1.70 -2.60 0.93
H 2.44 -3.24 -0.56
H 2.79 -1.57 -0.04

19
product, 14.8 kcal/mol relative to the reactant
N -0.90 -0.73 -0.10
C -0.15 -0.10 0.71
C -0.12 1.39 0.93
O 0.94 1.93 1.19
N -1.28 2.05 0.77
C -1.34 3.48 0.99
S 0.70 -2.99 -2.22
C 2.26 -2.90 -1.35
O -0.33 -3.36 -0.98
H -1.52 -0.10 -0.61
H -0.63 -2.50 -0.62
H 0.59 -0.66 1.28
H -2.14 1.52 0.76
H -2.34 3.83 0.75
H -0.62 3.98 0.34
H -1.10 3.73 2.02
H 2.28 -2.05 -0.66
H 2.45 -3.83 -0.82
H 3.02 -2.76 -2.11

Bond lengths, start to saddle to product (Å; atoms in order): N1–H11 1.01, 1.36, 1.87; C2–S7 1.86, 2.27, 4.21; O9–H11 2.46, 1.15, 0.98